Easiest reactions found, calculated (gas phase, no zero-point energy; reactants and products apart; closed-shell steps only; from a machine-learned potential)

reactant: C[C@H]1CC[C@](C)(SN)O1
product: C=C(CCC(C)O)SN
reaction energy: 15.5 ± 0.6 kcal/mol
barrier: 65.3 ± 0.6 kcal/mol

reactant: C[C@H]1CC[C@](C)(SN)O1
product: C=CCCC(C)(O)SN
reaction energy: 14.5 ± 0.6 kcal/mol
barrier: 68.1 ± 0.7 kcal/mol

reactant: C[C@H]1CC[C@](C)(SN)O1
product: CC(=O)CCC(C)SN
reaction energy: 1.1 ± 0.6 kcal/mol
barrier: 81.2 ± 2.1 kcal/mol

reactant: C[C@H]1CC[C@](C)(SN)O1
product: C/C=C/CC(C)(O)SN
reaction energy: 11.1 ± 0.6 kcal/mol
barrier: 83.4 ± 0.6 kcal/mol

reactant: C[C@H]1CC[C@](C)(SN)O1
product: C/C=C\CC(C)(O)SN
reaction energy: 12.2 ± 0.6 kcal/mol
barrier: 88.7 ± 0.6 kcal/mol

* * *

reactant: C=COC(=C=C(C)C)CN=O
product: CC(C)(C#CCN=O)CC=O
reaction energy: -14.4 ± 0.8 kcal/mol
barrier: 33.2 ± 0.8 kcal/mol

reactant: C=COC(=C=C(C)C)CN=O
product: CC(C)=C=C=CN=O.CC=O
reaction energy: 7.9 ± 0.8 kcal/mol
barrier: 49.2 ± 0.8 kcal/mol

reactant: C=COC(=C=C(C)C)CN=O
product: C=COC(=C=C(C)C)/C=[NH+]\[O-]
reaction energy: -5.1 ± 0.8 kcal/mol
barrier: 49.3 ± 0.8 kcal/mol

reactant: C=COC(=C=C(C)C)CN=O
product: C=C=O.CC(C)C#CCN=O
reaction energy: 7.2 ± 0.8 kcal/mol
barrier: 50.9 ± 0.8 kcal/mol

reactant: C=COC(=C=C(C)C)CN=O
product: C=COC(=C=C(C)C)/C=N/O
reaction energy: -16.5 ± 0.8 kcal/mol
barrier: 61.8 ± 0.8 kcal/mol

reactant: C=COC(=C=C(C)C)CN=O
product: C=COc1cnoc1C(C)C
reaction energy: -56.2 ± 0.8 kcal/mol
barrier: 73.6 ± 2.1 kcal/mol

* * *

reactant: N=C=C1OC2=CCC2O1
product: C=CC1=COC(=C=N)O1
reaction energy: -28.6 ± 0.7 kcal/mol
barrier: 21.1 ± 0.6 kcal/mol

* * *

reactant: CC(S)(Cl)CN.N=C(Br)C=S
product: Br.CC(S)(Cl)CNC(=N)C=S
reaction energy: -14.7 ± 0.8 kcal/mol
barrier: 15.3 ± 0.8 kcal/mol

* * *

reactant: C[Si](C)(C)C[Si](C)(C)Cl
product: C[Si](C)=C[Si](C)(C)C.Cl
reaction energy: 76.1 ± 0.6 kcal/mol
barrier: 74.9 ± 0.6 kcal/mol

reactant: C[Si](C)(C)C[Si](C)(C)Cl
product: C=[Si](C)C[Si](C)(C)C.Cl
reaction energy: 79.7 ± 0.6 kcal/mol
barrier: 78.8 ± 0.7 kcal/mol

reactant: C[Si](C)(C)C[Si](C)(C)Cl
product: C=[Si](C)Cl.C[Si](C)(C)C
reaction energy: 60.1 ± 0.6 kcal/mol
barrier: 91.0 ± 0.6 kcal/mol

reactant: C[Si](C)(C)C[Si](C)(C)Cl
product: C=[Si](C)C.C[Si](C)(C)Cl
reaction energy: 55.1 ± 0.6 kcal/mol
barrier: 93.1 ± 0.7 kcal/mol

reactant: C[Si](C)(C)C[Si](C)(C)Cl
product: C.C=[Si](Cl)C[Si](C)(C)C
reaction energy: 55.1 ± 0.6 kcal/mol
barrier: 93.2 ± 0.6 kcal/mol

reactant: C[Si](C)(C)C[Si](C)(C)Cl
product: C.C=[Si](C)C[Si](C)(C)Cl
reaction energy: 50.4 ± 0.6 kcal/mol
barrier: 93.8 ± 0.7 kcal/mol

reactant: C[Si](C)(C)C[Si](C)(C)Cl
product: C[SiH](CCl)C[Si](C)(C)C
reaction energy: 45.2 ± 0.6 kcal/mol
barrier: 98.6 ± 0.6 kcal/mol

* * *

reactant: C=C[C@H](C)C[C@@H](S)CSS
product: C[C@H]1S[C@@H](CSS)C[C@H]1C
reaction energy: -21.7 ± 0.7 kcal/mol
barrier: 58.2 ± 0.7 kcal/mol

reactant: C=C[C@H](C)C[C@@H](S)CSS
product: C=CC(C)C/C=C/SS.S
reaction energy: 20.5 ± 0.7 kcal/mol
barrier: 69.2 ± 0.7 kcal/mol

reactant: C=C[C@H](C)C[C@@H](S)CSS
product: C=C[C@H](C)C[C@@H](S)C=S.S
reaction energy: 24.4 ± 0.7 kcal/mol
barrier: 71.5 ± 0.7 kcal/mol

reactant: C=C[C@H](C)C[C@@H](S)CSS
product: C=CC(C)CC=S.CSS
reaction energy: 22.9 ± 0.7 kcal/mol
barrier: 77.6 ± 0.7 kcal/mol

reactant: C=C[C@H](C)C[C@@H](S)CSS
product: C[C@H]1CC[C@@H](SS)[C@H](S)C1
reaction energy: -23.7 ± 0.7 kcal/mol
barrier: 102.3 ± 0.8 kcal/mol

* * *

reactant: [BH3-]O[P+](O)(O)OC(C)=O
product: BOP(=O)(O)O.CC=O
reaction energy: -8.3 ± 0.6 kcal/mol
barrier: 14.6 ± 0.6 kcal/mol

reactant: [BH3-]O[P+](O)(O)OC(C)=O
product: BO[PH](O)(O)OC(C)=O
reaction energy: 5.7 ± 0.7 kcal/mol
barrier: 24.9 ± 0.7 kcal/mol

* * *

reactant: C=NCOC(CF)C(C)C
product: C=NC.CC(C)C(=O)CF
reaction energy: 3.2 ± 0.7 kcal/mol
barrier: 45.9 ± 0.7 kcal/mol

reactant: C=NCOC(CF)C(C)C
product: CC(C)C(O)CF.[CH]N=C
reaction energy: 41.6 ± 0.8 kcal/mol
barrier: 69.5 ± 0.7 kcal/mol

reactant: C=NCOC(CF)C(C)C
product: C=NCO.CC(C)=CCF
reaction energy: 14.6 ± 0.7 kcal/mol
barrier: 74.1 ± 0.7 kcal/mol

reactant: C=NCOC(CF)C(C)C
product: [CH]NCOC(CF)C(C)C
reaction energy: 36.3 ± 0.7 kcal/mol
barrier: 85.2 ± 0.7 kcal/mol

* * *

reactant: N#CC/C([O-])=N\CF
product: N#CCC(=O)N[CH-]F
reaction energy: 35.2 ± 0.6 kcal/mol
barrier: 77.6 ± 0.6 kcal/mol

* * *

reactant: COC(=O)[SiH2]OCc1ccc(C#N)cc1
product: CO[SiH2]OCc1ccc(C#N)cc1.[C-]#[O+]
reaction energy: -13.9 ± 1.1 kcal/mol
barrier: 29.2 ± 1.1 kcal/mol

reactant: COC(=O)[SiH2]OCc1ccc(C#N)cc1
product: COC(=O)[Si@H]1OCC2=CCC(C#N)=C[C@@H]21
reaction energy: 11.1 ± 1.1 kcal/mol
barrier: 61.1 ± 1.1 kcal/mol

* * *

reactant: C[BH2-][N+]#CCc1ccccc1
product: C[BH-]1[NH+]=C1Cc1ccccc1
reaction energy: 5.8 ± 0.8 kcal/mol
barrier: 46.0 ± 0.8 kcal/mol

* * *

reactant: O=C=C1CC2CN=C12
product: C=NC1=CCC1=C=O
reaction energy: -29.1 ± 0.6 kcal/mol
barrier: 19.9 ± 0.6 kcal/mol

reactant: O=C=C1CC2CN=C12
product: C=CCC(=C=O)C#N
reaction energy: -61.8 ± 0.6 kcal/mol
barrier: 28.6 ± 0.6 kcal/mol

reactant: O=C=C1CC2CN=C12
product: C=CCN=C=C=C=O
reaction energy: -40.7 ± 0.6 kcal/mol
barrier: 29.0 ± 0.6 kcal/mol